Easiest reactions found, calculated (gas phase, electronic energies; relative to separate molecules; products apart, ions in contact; closed-shell steps only; machine-learned potential)

# CC[SiH]1CC1.O=CC1=CNC1

| product | reaction energy (kcal/mol) | barrier (kcal/mol) |
|---|---|---|
| CC[SiH]1CCC2/C(=C/[O-])C[NH+]21 | -34.1 ± 0.8 | 25.0 ± 0.8 |
| CC[Si]1(OCC2=CNC2)CC1 | -37.1 ± 0.8 | 32.0 ± 0.8 |
| CC[Si]1(C2NC/C2=C\O)CC1 | -16.9 ± 0.8 | 54.1 ± 2.1 |

# C[C@H]1C[C@H]2COC1=C2CN

| product | reaction energy (kcal/mol) | barrier (kcal/mol) |
|---|---|---|
| C[C@H]1C[C@H]2CO[C][C@]21CN | -22.4 ± 2.1 | 12.8 ± 2.1 |
| C[C@H]1C[C@H]2C[C@@]2(CN)C1=O | -81.4 ± 2.1 | 23.3 ± 2.1 |
| C[C@H]1C[C@H]2C=[O+][C-]1[C@H]2CN | -1.3 ± 2.1 | 39.1 ± 2.1 |
| C[C@@]12C[C@H]3CO[C@@H]1[C@]32CN | -49.4 ± 2.1 | 60.4 ± 2.1 |

# COC([O-])(COC(F)(F)F)SC

| product | reaction energy (kcal/mol) | barrier (kcal/mol) |
|---|---|---|
| COC(=O)COC(F)(F)F.C[S-] | -0.8 ± 0.8 | 3.8 ± 0.8 |
| COCC(=O)SC.[O-]C(F)(F)F | -17.3 ± 0.9 | 25.0 ± 0.8 |
| COC(O)([CH-]OC(F)(F)F)SC | 37.9 ± 0.8 | 51.3 ± 0.8 |
| COC.O=C([S-])COC(F)(F)F | -4.5 ± 0.8 | 72.5 ± 0.8 |

# SCC1SP2CN12

| product | reaction energy (kcal/mol) | barrier (kcal/mol) |
|---|---|---|
| S=PC/N=C/CS | -4.2 ± 0.5 | 18.8 ± 0.5 |
| C1SP2CNC1S2 | -42.9 ± 0.5 | 32.3 ± 0.5 |

# O=C(F)C#CO.O=C1OOC2=C1S2

| product | reaction energy (kcal/mol) | barrier (kcal/mol) |
|---|---|---|
| O=C=C(C(=O)F)[C@]12OOC(=O)[C@H]1S2 | -118.8 ± 0.9 | -7.1 ± 0.9 |

# CCC1=C(C)CC(C)(Cl)O1

| product | reaction energy (kcal/mol) | barrier (kcal/mol) |
|---|---|---|
| CCC1=C(C)[C@H](Cl)[C@H](C)O1 | 2.3 ± 0.7 | 52.7 ± 0.7 |
| C=C(Cl)CC(C)C(=O)CC | 6.5 ± 0.7 | 75.8 ± 0.7 |
| CCc1oc(C)cc1C.Cl | 5.0 ± 0.7 | 87.2 ± 0.7 |

# CNCSCF.FC1BC1

| product | reaction energy (kcal/mol) | barrier (kcal/mol) |
|---|---|---|
| C=C(F)[BH2-][S+](CF)CNC | -43.9 ± 0.7 | 23.5 ± 0.7 |

# CC[C@](C)(O)[C@@]1(C)C[C@H]1C

| product | reaction energy (kcal/mol) | barrier (kcal/mol) |
|---|---|---|
| C.CCC(=O)[C@@]1(C)C[C@H]1C | 2.6 ± 0.4 | 82.4 ± 0.4 |